Computed reactions, easiest found (gas phase, electronic energies; reactants and products apart; closed-shell steps only; from a machine-learned potential)

reaction, barrier, reaction energy (kcal/mol)
CC(/C=C\N)=C/Cl>>C/C(=C/C=N)CCl  32.2 ± 0.5  -0.6 ± 0.5
CC(/C=C\N)=C/Cl>>CC1=C[C@@H](N)[C@@H]1Cl  58.0 ± 0.5  +8.7 ± 0.5
CC(/C=C\N)=C/Cl>>C/C(=C\C=N)CCl  64.1 ± 0.5  -0.3 ± 0.5
CC(/C=C\N)=C/Cl>>C/C(=C/Cl)CC=N  66.8 ± 0.5  +0.9 ± 0.5
CC(/C=C\N)=C/Cl>>C.N=CC=C=CCl  84.5 ± 0.6  +36.8 ± 0.5
CC(=N)OCC(C)(C)N>>CC(=N)NC(C)(C)CO  52.0 ± 0.6  -3.3 ± 0.6
CC(=N)OCC(C)(C)N>>CC(=N)OC=C(C)C.N  75.4 ± 0.6  +16.2 ± 0.6
CC(=N)OCC(C)(C)N>>C.CC(=N)COC(C)=N  86.8 ± 2.1  +15.2 ± 0.6
CC(=N)OCC(C)(C)N>>CC(C)=N.COC(C)=N  103.8 ± 0.6  +18.7 ± 0.6
CC(=N)OCC(C)(C)N>>C.CC(C)(N)COC#N  107.0 ± 0.6  +25.6 ± 0.6
CC(=N)OCC(C)(C)N>>C/C=N\OCC(C)(C)N  127.9 ± 0.6  +39.9 ± 0.6
CC(Cl)(CCO)OCN>>C=N.CC(O)(Cl)CCO  49.6 ± 0.6  +13.6 ± 0.6
CC(Cl)(CCO)OCN>>C[C@@H](OCN)[C@H](Cl)CO  65.5 ± 0.7  +4.2 ± 0.6
CC(Cl)(CCO)OCN>>C=CC(C)(Cl)OCN.O  71.8 ± 0.6  +16.4 ± 0.6
CC(Cl)(CCO)OCN>>C=O.CC(C)(Cl)OCN  96.3 ± 0.6  +17.0 ± 0.6
CNC(C)(CO)C[SiH3]>>CNC(C)(C)C[SiH2]O  79.6 ± 0.6  -46.2 ± 0.6
CNC(C)(CO)C[SiH3]>>C/N=C(/C)CO.C[SiH3]  84.3 ± 0.6  +15.8 ± 0.6
CNC(C)(CO)C[SiH3]>>CNC1(C)C[SiH2]C1.O  87.9 ± 0.6  +4.6 ± 0.6
CNC(C)(CO)C[SiH3]>>C=O.CNC(C)C[SiH3]  94.3 ± 0.6  +20.1 ± 0.6
CNC(C)(CO)C[SiH3]>>C.C/N=C(/CO)C[SiH3]  96.0 ± 0.6  +8.4 ± 0.6
CNC(C)(CO)C[SiH3]>>C.C/N=C(\CO)C[SiH3]  100.0 ± 0.6  +15.2 ± 0.6
C/C(C#CNN)=N/O>>CC(=C=CNN)N=O  33.9 ± 0.6  +13.6 ± 0.6
C/C(C#CNN)=N/O>>C/C(C=C=[NH+]N)=N/[O-]  35.5 ± 0.7  +26.8 ± 0.6
C/C(C#CNN)=N/O>>C/C(C#CNN)=[NH+]/[O-]  56.7 ± 0.6  +11.1 ± 0.6
CC(=S)C(O)(O)C(C)(C)O>>C=C(C)O.CC(S)=C(O)O  38.6 ± 0.7  +22.9 ± 0.7
CC(=S)C(O)(O)C(C)(C)O>>CC(=S)C(=O)C(C)(C)O.O  42.4 ± 0.7  +12.1 ± 0.7
CC(=S)C(O)(O)C(C)(C)O>>CC(C)=O.CC(S)=C(O)O  47.5 ± 0.7  +11.9 ± 0.7
CC(=S)C(O)(O)C(C)(C)O>>CC(C)=O.CC([S-])=C=[OH+].O  65.2 ± 0.7  +73.7 ± 0.7
C=NCCN.CC(C)([SiH3])S>>CC(C)([SiH3])SCNCCN  26.6 ± 0.7  -15.5 ± 0.7
C=NCCN.CC(C)([SiH3])S>>CN(CCN)[SiH2]C(C)(C)S  43.5 ± 0.7  -39.5 ± 0.7
C=NCCN.CC(C)([SiH3])S>>C=NCCN[SiH2]C(C)(C)S.[H][H]  44.7 ± 0.7  -8.7 ± 0.7
C=C(F)N(C)O.N/C(O)=C/N=O>>C/C(F)=[N+](\C)[O-].N=C(O)/C=N/O  19.6 ± 0.8  -8.6 ± 0.9
C=C(F)N(C)O.N/C(O)=C/N=O>>C=C(F)N(C)OC(N)(O)CN=O  39.4 ± 0.8  -4.4 ± 0.8